Loss of methylamine: 8 computed examples (gas phase, electronic energies; products apart; closed-shell steps only; from a machine-learned potential, ±0.6 kcal/mol)

barrier, reaction energy in kcal/mol
B/C(=C(\C)CC)C(C)(O)NC | B/C(C(C)=O)=C(\C)CC.CN | 37.8 | 4.7
CNC(O)CF | CN.O=CCF | 38.6 | 18.2
CNC(O)CF | CN.O/C=C\F | 70.9 | 24.3
CNC(CC[SiH3])OC | CN.CO/C=C/C[SiH3] | 73.5 | 21.1
CC[C@](C)(NC)[C@@H](Cl)CO | C=C(CC)C(Cl)CO.CN | 73.6 | 16.3
CNC(C)(C)OCO | C=C(C)OCO.CN | 74.1 | 20.5
NCC(O)(F)F | CN.O=C(F)F | 96.8 | 17.8
NCC(O)C1(S)NN1 | CN.O=CC1(S)NN1 | 102.1 | 22.0